Isomers by computed energy, kcal/mol (electronic energies, gas phase; best shapes found; from a machine-learned potential, ±0.6 kcal/mol)

CNCCC(=O)SBr < SC1(OBr)CCNC1 < CNCCC(=S)OBr < C[NH+]1CCC1([S-])OBr
0, 34, 39, 62

CS[C@@H](C)[C@H](C)C(C)=O < C/C=C(\C)C(C)(O)SC ≈ CSC(C)/C(C)=C(\C)O
0, 11, 11

CC1(C)[C@@H]2O[C@](C)(N)O[C@@H]21 < CC(=N)O[C@@H]1[C@H](O)C1(C)C < C=C(N)O[C@@H]1[C@H](O)C1(C)C
0, 3, 13

CC(=O)C1(C)C=CCCN1C < CN1CCC[C@@H]2CC(=O)[C@@]21C < C=NCCCC1CC(O)=C1C
0, 4, 29